Easiest reactions found, calculated (gas phase, no zero-point energy; reactants and products apart; closed-shell steps only; from a machine-learned potential, ±0.7 kcal/mol)

# CC(Br)(C=C=CO)CO

| product | barrier (kcal/mol) | reaction energy (kcal/mol) |
|---|---|---|
| C/C(Br)=C\C=C/O.C=O | 42.2 | +4.9 |
| CC(Br)(/C=C\C=O)CO | 55.0 | -18.3 |
| C#CCO.C/C(Br)=C\O | 65.6 | +30.5 |
| C#CCO.C=C(Br)CO | 65.6 | +34.1 |
| CC1(Br)CO/C(=C\O)C1 | 66.3 | -25.1 |

# CN(N)C(F)(F)ON

| product | barrier (kcal/mol) | reaction energy (kcal/mol) |
|---|---|---|
| CF.N/N=C(\F)ON | 95.1 | +25.0 |

# CN(C)C1=CC1.O=c1ccso1

| product | barrier (kcal/mol) | reaction energy (kcal/mol) |
|---|---|---|
| CN(C)[C@@]12C[C@@H]1[C@H]1SOC(=O)[C@H]12 | 12.4 | -34.1 |
| CN(C)C1=C[C@@H]1O[C@@H]1C=CSO1 | 45.6 | +8.1 |
| CN(C)C1(OC2C=CSO2)C=C1 | 46.1 | +13.1 |

# BC(C)N1CS1.C1#[N+][CH-]CN1

| product | barrier (kcal/mol) | reaction energy (kcal/mol) |
|---|---|---|
| BC(C)N1CS1.C1=NC=NC1 | 41.6 | -38.9 |